Calculated barriers (electronic energies, gas phase; relative to separate molecules)

Start: CCCSPC.FCC12CP1N2

| product | barrier (kcal/mol) | kind |
|---|---|---|
| CCCS[PH]1(C)NC2(CF)CP21 | 45.9 ± 2.2 |  |

Start: NC1C=CCC1.c1ccncc1

| product | barrier (kcal/mol) | kind |
|---|---|---|
| N[C@H]1CC[C@@H]2[C@@H]3C=C[C@@H](N=C3)[C@@H]21 | 32.3 ± 0.9 | [4+2] cycloaddition |
| N[C@H]1CC[C@H]2[C@@H]1[C@H]1C=C[C@@H]2N=C1 | 32.7 ± 0.8 | [4+2] cycloaddition |
| N[C@H]1CC=C[C@H]1[C@H]1C=CC=NC1 | 55.0 ± 0.8 | addition |

Start: COC(=O)C1C=CCC1.F

| product | barrier (kcal/mol) | kind |
|---|---|---|
| CO[C@](O)(F)[C@@H]1C=CCC1 | 31.5 ± 0.7 | addition |
| COC(=O)[C@H]1CC[C@H](F)C1 | 43.6 ± 0.7 | addition |
| COC(=O)[C@H]1CCC[C@H]1F | 45.0 ± 0.7 | addition |
| C1=CCCC1.COC(=O)F | 77.3 ± 0.7 |  |

Start: C=CC1=CN=C(Cl)C1

| product | barrier (kcal/mol) | kind |
|---|---|---|
| C=CC1=CC(Cl)N=C1 | 35.3 ± 0.6 | [1,5] hydrogen shift |
| C=CC1C=NC(Cl)=C1 | 36.3 ± 0.6 | [1,5] hydrogen shift |
| ClC1=NC2CC=C2C1 | 51.0 ± 0.6 | ring closure (ring of 4) |
| C/C=C1/C=NC(Cl)=C1 | 71.4 ± 0.6 | [1,7] hydrogen shift |
| C=C=C1C=NC(Cl)C1 | 88.8 ± 0.6 | [1,5] hydrogen shift |
| ClC12CC=C(C=N1)C2 | 89.2 ± 0.6 | ring closure (ring of 5) |